Isomers by computed energy, eV (electronic energies, gas phase; best shapes found; ±0.018 eV)

| isomer | energy |
|---|---|
| C[Si@@H]1NC[C@H]1F | 0.00 |
| C=[SiH]C(F)CN | 1.77 |
| C[SiH]1[NH2+]C[C-]1F | 2.44 |